Calculated reactions, lowest barriers found (gas phase, electronic energies; products apart; from a machine-learned potential, ±2 kJ/mol)

reaction, reaction energy, barrier (kJ/mol)
CC(=O)/C=C(\O)CN -> C/C(O)=C/C(=O)CN | -6 | 14
CC(=O)/C=C(\O)CN -> CC(O)=C=C(O)CN | 154 | 303
CC(=O)/C=C(\O)CN -> C=C(O)/C=C(\O)CN | 71 | 309
CC(=O)/C=C(\O)CN -> CC(=O)CC1(O)CN1 | 88 | 360
CC(=O)/C=C(\O)CN -> CC(=O)C=C=O.CN | 113 | 415